[1,5] hydrogen shift, calculated (electronic energies, gas phase; closed-shell steps only)

(reaction energy, barrier; kcal/mol)
C=NC(=O)C(F)=C(C)C → C=N/C(O)=C(\F)C(=C)C: +15 ± 1, 37 ± 1
OB(O)C1C=C1c1ccc(Cl)cc1 → OB(O)C1=CC/1=C1\C=CC(Cl)=CC1: +33 ± 1, 74 ± 1
CC#C/C(=C\N)C/C=C/C → CC=C=C(C=N)C/C=C/C: +2 ± 1, 46 ± 1
C=C(C)/N=C(\C)C(C)=O → C=C(N=C(C)C)C(C)=O: 0 ± 1, 40 ± 1
CC1=C(C(N)=S)OC1 → CC1=CO/C1=C(/N)S: +24 ± 1, 63 ± 1
COC1C=C1c1ccc(F)cc1 → COC1=CC/1=C1\C=CC(F)=CC1: +36 ± 1, 84 ± 1
C=C(OCC)C1=CC1 → CCOC(C)=C1C=C1: +12 ± 1, 65 ± 1
Nc1ccc(C2=CC2F)cc1 → NC1=CC/C(=C2C=C/2F)C=C1: +51 ± 1, 91 ± 1
C=C/N=C1/NC1=C=O → C=C=NC1=C(C=O)N1: +24 ± 1, 58 ± 1
CSCc1ccc(F)cc1 → CSC=C1C=CC(F)C=C1: +26 ± 1, 98 ± 1
N#CCSCc1cccs1 → N#CCS/C=C1/C=CCS1: +15 ± 1, 99 ± 1
FCC1C=C1c1ccc(F)cc1 → FCC1=CC/1=C1\C=CC(F)=CC1: +40 ± 1, 80 ± 1
C=C(N)C1=C(O)CCC1 → C/C(N)=C1/CCCC1=O: -12 ± 1, 18 ± 1
C=C=C1OC(N)OC1=S → C#CC1=C(S)OC(N)O1: +15 ± 1, 41 ± 1
C/N=C(/O)C(=O)C(=O)Cl → C=N/C(O)=C(\O)C(=O)Cl: -3 ± 1, 38 ± 1
C[BH2-]/[O+]=C\C=C\CC → CBO/C=C\CCC: -40 ± 1, 14 ± 1
CC/C(C)=C(N)\C=C(/O)F → CCC(C)/C(N)=C\C(=O)F: -23 ± 1, 17 ± 1
COCC(=O)C1=CCC1 → COC/C(O)=C1/C=CC1: +9 ± 1, 83 ± 1
NCC1=CC1[N+](=O)[O-] → [NH2+]=CC1=CC1N([O-])O: +41 ± 2, 61 ± 1
C/C=C(/C=S)C(C)N → C=C/C(=C/[S-])C(C)[NH3+]: +15 ± 1, 34 ± 1
CC(C)C1C=C1c1cccs1 → CC(C)C1=CC/1=C1/CC=CS1: +26 ± 1, 76 ± 1
C=C(Br)C1=CC=C=C1OC → C=C(Br)C1=C(OC)C#CC1: +19 ± 2, 58 ± 2
FC(F)(F)c1ccc(CSCCCl)cc1 → FC(F)(F)C1=CCC(CSCCCl)=C=C1: +76 ± 1, 116 ± 1
CSCc1ccco1 → CS/C=C1/C=CCO1: +14 ± 1, 89 ± 1
C=C(C)C1=CC1[SiH3] → CC(C)=C1C=C1[SiH3]: +2 ± 1, 58 ± 1